Computed reactions, easiest found (electronic energies, gas phase; relative to separate molecules; products apart, ions in contact; closed-shell steps only)

**C=C1COC=N1.O=CC1=CCC1**

| product | barrier (kcal/mol) | reaction energy (kcal/mol) |
|---|---|---|
| O=C[C@@H]1CC[C@H]1Cc1cocn1 | 18.6 ± 0.8 | -39.5 ± 0.8 |
| OC(Cc1cocn1)C1=CCC1 | 20.0 ± 0.8 | -27.6 ± 0.8 |
| C1=N[C@@]2(CO1)COC=C1CC[C@H]12 | 31.8 ± 0.9 | -22.9 ± 0.8 |
| O=C[C@@]12CC[C@@H]1[C@H]1N=C(CO1)C2 | 35.0 ± 0.9 | 9.7 ± 0.8 |
| C=C1CO[C@@H]([C@@H]2CCC2=C=O)N1 | 49.0 ± 0.8 | -9.5 ± 0.8 |

**COCCC([O-])(CC(C)=O)OC**

| product | barrier (kcal/mol) | reaction energy (kcal/mol) |
|---|---|---|
| C=C([O-])CC(O)(CCOC)OC | 11.6 ± 0.5 | -0.9 ± 0.5 |
| COCCC(O)(/C=C(\C)[O-])OC | 36.6 ± 0.5 | 8.6 ± 0.5 |
| COC[CH-]C(O)(CC(C)=O)OC | 48.4 ± 0.5 | 30.9 ± 0.5 |
| C=COC.CO[C-](O)CC(C)=O | 70.9 ± 0.6 | 63.9 ± 0.6 |

**CC#C/C(C(=O)F)=C(\C)O**

| product | barrier (kcal/mol) | reaction energy (kcal/mol) |
|---|---|---|
| CC#CC(=C=O)C(C)=O.F | 24.6 ± 0.7 | 27.7 ± 0.7 |
| CC1=C2C(=C(F)O1)C2(C)O | 84.1 ± 0.7 | 66.0 ± 0.7 |

**CC12PNN1CC2=C=O**

| product | barrier (kcal/mol) | reaction energy (kcal/mol) |
|---|---|---|
| CC1=C(C#[O+])CN1N[PH-] | 30.4 ± 2.1 | 29.9 ± 2.1 |
| C[C@@]12N3C[C@]1(C=O)P2N3 | 33.4 ± 0.6 | -7.0 ± 0.6 |
| CC1=NCC1=C=O.N=P | 40.1 ± 2.1 | -3.5 ± 0.7 |
| CC1(PN)N=CC1=C=O | 61.8 ± 0.7 | -36.0 ± 0.6 |

**NB1CCCC1=O**

| product | barrier (kcal/mol) | reaction energy (kcal/mol) |
|---|---|---|
| C=CCC(=O)BN | 57.6 ± 0.5 | 22.2 ± 0.5 |
| OC12CCCB1N2 | 64.3 ± 0.5 | 59.2 ± 0.5 |
| NB1CCC=C1O | 70.8 ± 0.5 | 0.6 ± 0.5 |
| C=CCB(N)C=O | 73.0 ± 0.5 | 18.9 ± 0.5 |
| N=BCCCC=O | 81.4 ± 0.5 | 22.7 ± 0.5 |

**N#C[C@@H]1C[C@@]1(N)Cl**

| product | barrier (kcal/mol) | reaction energy (kcal/mol) |
|---|---|---|
| Cl.N#CC1CC1=N | 44.6 ± 0.5 | 28.6 ± 0.5 |

**CCC(O)(CO)N(C)C**

| product | barrier (kcal/mol) | reaction energy (kcal/mol) |
|---|---|---|
| CCC(=O)CO.CNC | 31.6 ± 0.6 | 7.2 ± 0.6 |
| CC.CN(C)C(=O)CO | 73.3 ± 0.6 | -7.6 ± 0.6 |

**CC[C@@](C)(O)[C@@](C)(O)NC**

| product | barrier (kcal/mol) | reaction energy (kcal/mol) |
|---|---|---|
| CCC(C)(O)C(C)=O.CN | 35.6 ± 0.7 | 6.7 ± 0.7 |
| CCC(C)O.CNC(C)=O | 78.7 ± 0.7 | -3.4 ± 0.7 |
| CC.CNC(C)(O)C(C)=O | 82.9 ± 0.7 | 6.5 ± 0.7 |
| CCC(C)=O.CNC(C)O | 91.8 ± 0.7 | 10.6 ± 0.7 |
| C.CCC(=O)C(C)(O)NC | 92.5 ± 0.7 | 4.0 ± 0.7 |